Computed barriers and reaction energies (electronic energies, gas phase; products apart; closed-shell steps only; ±0.5 kcal/mol)

CN1N=[C:2](Cl)O[CH2:1]1>>C[N+]1=[CH:1]O[CH:2](Cl)[N-]1
broken C1–H3; formed C2–H3
barrier 60 kcal/mol, ΔE = 10 kcal/mol

ClC1=[N:3][N:2]([CH3:1])CO1>>ClC(OC[N:2]=[CH2:1])=[NH:3]
broken C1–H4, N2–N3; formed N3–H4
barrier 76 kcal/mol, ΔE = -13 kcal/mol


C[C@@H:1]1[N:2]([OH:3])[C@@:4]1(C)[NH2:5]>>C/[CH:1]=[N:2]/[C:4](C)=[NH:5].[OH2:3]
broken C1–C4, N2–O3, N5–H6; formed O3–H6
barrier 33 kcal/mol, ΔE = -39 kcal/mol

C[C@@H]1[N:1](O)[C@@:2]1(C)[NH2:3]>>CC([NH:1]O)[C:2](C)=[NH:3]
broken N1–C2, N3–H4; formed N1–H4
barrier 42 kcal/mol, ΔE = -12 kcal/mol